Calculated reactions (gas phase, electronic energies; relative to separate molecules; ±0.6 kcal/mol)

reaction, barrier (kcal/mol)
c1ccc(OC2CO2)cc1.c1ccoc1 >> C1=C[C@H]2[C@@H](O1)[C@H]1C=C[C@@H]2C(O[C@H]2CO2)=C1  41
c1ccc(OC2CO2)cc1.c1ccoc1 >> C1=C[C@H]2[C@H]3C=C[C@H](C(O[C@@H]4CO4)=C3)[C@H]2O1  43